Addition: 10 computed examples (gas phase, no zero-point energy; relative to separate molecules; closed-shell steps only; machine-learned potential, ±0.8 kcal/mol)

reaction energy, barrier in kcal/mol
C#CCCS(=O)(=O)Cl.P | C#CCCS(=O)(O)(P)Cl | +42.9 | 66.8
CC(=O)OCS(=O)(=O)Cl.O=CO | CC(=O)OCS(=O)(O)(Cl)C(=O)O | +40.8 | 74.6
C=CO.CCCS(=O)(=O)Cl | C=COS(=O)(O)(Cl)CCC | +33.8 | 44.2
CO.Cc1ccc(CS(=O)(=O)Cl)cc1 | COC1(C)C=CC(CS(=O)(=O)Cl)=CC1 | +16.3 | 65.5
CC[SiH2][SiH3].NC(N)CC=O | CC[SiH2][SiH2]OCCC(N)N | -39.5 | 37.1
C=CO.N#CCCS(=O)(=O)Cl | CC(O)OS(=O)(Cl)=CCC#N | +21.8 | 47.4
NO.O=S(=O)(Cl)CB(O)O | NOS(=O)(O)(Cl)CB(O)O | +37.4 | 47.4
C=CC(=C)OC.COCCS(=O)(=O)Cl | COCC(C/C=C(\C)OC)S(=O)(=O)Cl | -22.6 | 45.1
Cl.O=S(=O)(Cl)Cc1ccccc1 | O=S(=O)(Cl)CC1=CCC(Cl)C=C1 | +15.1 | 51.8
C=CO.CC(=O)NCS(=O)(=O)Cl | CC(=O)NC=S(=O)(Cl)OCCO | +34.7 | 63.8